Easiest reactions found, calculated (gas phase, electronic energies; reactants and products apart; machine-learned potential)

From B/C=C\CCC=O

| product | reaction energy (eV) | barrier (eV) | kind |
|---|---|---|---|
| [BH2-]1[C@H]2CCC=[O+][C@@H]12 | 1.48 ± 0.02 | 1.95 ± 0.02 |  |
| B[C@H]1C=CC[C@@H]1O | -0.23 ± 0.02 | 2.28 ± 0.02 |  |


From CC(C)=C1NC(C)O1

| product | reaction energy (eV) | barrier (eV) | kind |
|---|---|---|---|
| C/C=[NH+]/C([O-])=C(C)C | 0.24 ± 0.02 | 1.42 ± 0.02 | ring opening |
| C/C=[NH+]\C([O-])=C(C)C | 0.43 ± 0.02 | 1.53 ± 0.02 | ring opening |
| CC(C)=C=N.CC=O | 0.57 ± 0.02 | 2.13 ± 0.03 | retro-[2+2] cycloaddition |


From C=C([C@@H](C)N)[C@H](O)S

| product | reaction energy (eV) | barrier (eV) | kind |
|---|---|---|---|
| C=C(C=S)C(C)N.O | 0.37 ± 0.02 | 1.85 ± 0.02 | loss of water |
| C=C(C=O)C(C)N.S | 0.39 ± 0.02 | 1.89 ± 0.02 | loss of hydrogen sulfide |
| C[C@@H](N)[C@@]1(C)S[C@H]1O | -0.27 ± 0.02 | 2.34 ± 0.02 |  |
| C=CC(C)N.OC=S | 0.55 ± 0.02 | 3.22 ± 0.02 |  |


From C=CC(CC)CN=N

| product | reaction energy (eV) | barrier (eV) | kind |
|---|---|---|---|
| CC[C@H]1C=NN[C@@H]1C | -1.03 ± 0.02 | 2.02 ± 0.02 |  |
| CCC1=CCNNC1 | -0.43 ± 0.02 | 2.33 ± 0.02 |  |
| CC[C@H]1C=NN[C@H]1C | -0.99 ± 0.02 | 3.26 ± 0.03 |  |


From F[B-](F)(F)[N+]#CCc1ccc(Cl)cc1

| product | reaction energy (eV) | barrier (eV) | kind |
|---|---|---|---|
| FB(F)/N=C(\F)Cc1ccc(Cl)cc1 | 0.83 ± 0.04 | 1.74 ± 0.04 | [1,3] shift of a group |
| F[B-](F)(F)[N+]1=CC=C2C=CC(Cl)=CC21 | 0.53 ± 0.04 | 3.05 ± 0.04 |  |
| F[B-](F)(F)[N+]#CCC1=CCC(Cl)=C=C1 | 3.28 ± 0.04 | 4.91 ± 0.04 |  |


From C[C@H](/C=C/[SiH3])[C@@H](N)Cl

| product | reaction energy (eV) | barrier (eV) | kind |
|---|---|---|---|
| CC(C=N)/C=C/[SiH3].Cl | 0.78 ± 0.02 | 1.11 ± 0.03 | loss of hydrogen chloride |
| CC(=C/N)/C=C/[SiH3].Cl | 0.56 ± 0.02 | 1.34 ± 0.02 | loss of hydrogen chloride |
| C[C@@H]1[C@@H](C[SiH3])N[C@H]1Cl | 0.35 ± 0.02 | 3.00 ± 0.09 |  |
| C[C@H]1[C@H](Cl)N[C@H]1C[SiH3] | 0.34 ± 0.02 | 3.20 ± 0.02 |  |


From CCC1(OC[SiH3])C=C(N)CC1

| product | reaction energy (eV) | barrier (eV) | kind |
|---|---|---|---|
| CCC1=CC(N)CC1.O=C[SiH3] | 0.85 ± 0.03 | 2.02 ± 0.03 |  |
| CCC1=CC(N)=CC1.OC[SiH3] | 0.74 ± 0.03 | 2.13 ± 0.03 |  |
| C=C.NC1C=C(OC[SiH3])CC1 | 1.36 ± 0.03 | 3.14 ± 0.03 | loss of ethylene |
| CCC1(OC[SiH3])CCC(=N)C1 | -0.02 ± 0.03 | 3.15 ± 0.03 | [1,3] hydrogen shift |
| CCC(C=C=N)(CC)OC[SiH3] | 1.12 ± 0.03 | 4.61 ± 0.03 |  |


From CC1([SiH3])CN1.CC=C=CN=O

| product | reaction energy (eV) | barrier (eV) | kind |
|---|---|---|---|
| C/C=C\C=N/O[SiH2]C1(C)CN1 | -3.51 ± 0.03 | 0.77 ± 0.03 | addition |
| C/C=C(\C=N/O)[C@H]1N[C@@]1(C)[SiH3] | -2.27 ± 0.03 | 1.70 ± 0.04 | addition |
| C/C=C/C=N/O[SiH2]C1(C)CN1 | -3.55 ± 0.03 | 1.90 ± 0.03 | addition |